Isomers by computed energy, kJ/mol (gas phase, electronic energies; best shapes found; from a machine-learned potential)

C=C=C1C(=O)CC(=O)NC1F < C=C1C(NO)=CC(=O)/C1=C\F < C=C1/C(=C/F)C(=O)CC12NO2
0, 180 ± 3, 243 ± 3

C=C(OCSC)C(N)(Cl)CC < C/C=C(/N)CC(Cl)OCSC < CC[C@@]1(N)C[C@]1(Cl)OCSC < CC[C@@]1([NH3+])[CH-][C@]1(Cl)OCSC
0, 1 ± 3, 62 ± 3, 289 ± 3

C/N=C/C(=O)C(C)(F)N=C=N < C=NCC(=O)C(C)(F)N=C=N < CN1CC(=O)C(C)(F)N1C#N < C=C(F)C(=O)CN(C)N=C=N
0, 10 ± 3, 49 ± 3, 145 ± 3

CC(N)C(=S)S < CC(N)=C(S)S < C[C@@]1(N)S[C@@H]1S < CC(S)(S)C=N < CC1NC1(S)S
0, 5 ± 2, 13 ± 2, 26 ± 2, 85 ± 2

C=C1CC=C2CNCC12 ≈ C=C1CCC(=C)C1C=N < C=C1C=CC(CNC)=C1 < C=NCC1C=CCC1=C
0, 0, 15 ± 3, 31 ± 3

CCC=C=C(C)C=N < C/C=C\C1=C(C)CN1 < CC/C=C1\NC=C1C < CC1=CNC12CCC2 < CC/C=C1\N[C]C1C
0, 19 ± 2, 32 ± 2, 54 ± 2, 149 ± 2

CCCC(=N)C(C)CN < CC/C=C(\N)C(C)CN < CC/C=C(/N)C(C)CN
0, 12 ± 3, 16 ± 3

C=CC1=PCOC1 < C=CC(=C)PC=O < C=C=C1COCP1 < C=C=C(CO)P=C < C#CC(=C)PCO < CC1=C2COCP12
0, 21 ± 2, 70 ± 2, 98 ± 2, 116 ± 2, 129 ± 2

CC(N=S)OC(O)O < CC(O)N(S)OC=O < C[C@@H]1O[C@@H](O)ON1S
0, 38 ± 9, 53 ± 9

C=C[SiH]1CCCCN1 < C1C[C@@H]2CC[C@@H](N2)[SiH2]1 < C=C[SiH2]CC/C=N/C < C=C[SiH2]CCC1CN1 < C(C[SiH]1CC1)C1CN1 < C=C[SiH2]CC/C=[NH+]/[CH2-]
0, 51 ± 2, 161 ± 2, 209 ± 2, 243 ± 2, 311 ± 2